Easiest reactions found, calculated (gas phase, electronic energies; products apart; machine-learned potential, ±0.6 kcal/mol)

{
  "reactant": "CC(O)/C=N/CCO",
  "reactions_kcal_mol": [
    {
      "product": "C[C@@H]1O[C@H]1NCCO",
      "barrier": 49.0,
      "reaction_energy": 17.5
    },
    {
      "product": "C=NCC(C)O.C=O",
      "barrier": 53.8,
      "reaction_energy": 24.4,
      "type": "loss of formaldehyde"
    },
    {
      "product": "OCCN[C@@H]1C[C@@H]1O",
      "barrier": 72.6,
      "reaction_energy": 19.0
    },
    {
      "product": "C=C/C=N/CCO.O",
      "barrier": 72.6,
      "reaction_energy": 13.7,
      "type": "loss of water"
    },
    {
      "product": "CC=C=NCCO.O",
      "barrier": 82.0,
      "reaction_energy": 22.7,
      "type": "loss of water"
    },
    {
      "product": "C/N=C/C(C)O.C=O",
      "barrier": 95.5,
      "reaction_energy": 20.9,
      "type": "loss of formaldehyde"
    },
    {
      "product": "C/C=C\\N=C\\CO.O",
      "barrier": 96.2,
      "reaction_energy": 11.2,
      "type": "loss of water"
    },
    {
      "product": "C/C=C/N=C\\CO.O",
      "barrier": 97.2,
      "reaction_energy": 17.8,
      "type": "loss of water"
    },
    {
      "product": "C.O=C/C=N/CCO",
      "barrier": 99.4,
      "reaction_energy": 15.1,
      "type": "loss of methane"
    }
  ]
}